Computed reactions, easiest found (gas phase, no zero-point energy; products apart)

reaction, barrier, reaction energy (kcal/mol)
CC(C)OC(C)(C)C=C=O>>CC(C)=CC(=O)OC(C)C,38.9 ± 0.4,-26.2 ± 0.4
CC(C)OC(C)(C)C=C=O>>CC(C)=CC=O.CC(C)=O,46.3 ± 0.4,-1.0 ± 0.4
CC(C)OC(C)(C)C=C=O>>CC(=O)/C=C(\C)OC(C)C,63.5 ± 0.4,-9.6 ± 0.4
CC(C)OC(C)(C)C=C=O>>C=CC.CC(C)(O)C=C=O,67.4 ± 0.4,17.1 ± 0.4
CC(C)OC(C)(C)C=C=O>>C=C(C)OC(C)C.C=C=O,69.1 ± 0.4,22.6 ± 0.4
CC(C)OC(C)(C)C=C=O>>CC(C)=O.CC(C)C=C=O,78.8 ± 2.0,3.2 ± 0.4
CC(C)OC(C)(C)C=C=O>>CC(=O)C=C(C)C.CC=O,82.9 ± 0.4,0.5 ± 0.4